Addition: 25 computed examples (electronic energies, gas phase; relative to separate molecules; closed-shell steps only; ±0.8 kcal/mol)

(reaction energy; kcal/mol)
- NSOC(=O)O.O=C1[C@@H]2C[C@]12Cl → NSOC(=O)O[C@]1(O)[C@@H]2C[C@@]21Cl: -5
- CC(=O)N[SiH3].[SiH4] → CC(N[SiH3])O[SiH3]: -22
- CC(=O)N[SiH3].c1ccoc1 → C/C(=N/[SiH3])OC1CC=CO1: 15
- C1=CCC=C1.CC(=O)NCN → CC(=O)N(CN)C1C=CCC1: -12
- CC(=O)NB(O)O.c1ccoc1 → C=C(NB(O)O)OC1C=COC1: 27
- C=C(N)OC.N=C1C=C1Cl → COC(=[NH2+])CC1C([NH-])=C1Cl: 3
- C=CN(C)C.CC(=O)NBr → CC(=O)N(Br)CCN(C)C: -16
- NC(=O)Cc1ccco1.NO → NC(O)(Cc1ccco1)NO: -1
- N/C(F)=C/CO.O=C(O)c1conn1 → N=C(F)[C@@H](CO)[C@@H]1ON=N[C@H]1C(=O)O: -12
- CC(=O)N[SiH3].c1ccoc1 → C=C(N[SiH3])OC1CC=CO1: 20
- CS/C=C/CO.O[C@@H]1C[C@]1(O)S → CS[C@@H](CCO)O[C@]1(S)C[C@H]1O: -15
- C=CC(=C)C.CC(=O)NCN → C=CC(=C)CC(C)(O)NCN: 8
- C#N.CC(=O)NCCO → C/C(=N/CCO)OC=N: 10
- C=CO.CC(=O)NP(C)C → C=C(NP(C)C)OCCO: 13
- C=[O+][O-].NC(=O)CC1CCC1 → NC(=O)C(COO)C1CCC1: -53
- C#CC(C)CS.S=c1ocno1 → C#C[C@@H](C)CS[C@H]1NOC(=S)O1: -3
- CC(=O)Nc1ccncc1.O=CO → CC(=O)NC1=CC(C(=O)O)N=CC1: 7
- C=CC(=C)C.CC(=O)NB(O)O → C=CC(C)CN(B(O)O)C(C)=O: -11
- C#CC(C)CS.S=c1ocno1 → CC(=C=CC1NOC(=S)O1)CS: -12
- C#CCNC(C)=O.C=CC(=C)OC → C=C(OC)C(C)C=C=CNC(C)=O: -27
- C=CCOPO.SC1=CC=CC1 → C[C@@H](COPO)[C@@H]1C=CCC1=S: -27
- Br.CC(=O)Nc1cccs1 → CC(=O)NC1(Br)C=CCS1: 3
- CC(C)CC(N)=O.P → CC(C)CC(N)OP: 0
- C=[O+][O-].CC(=O)N[Si](C)(C)C → CC(=O)N(COO)[Si](C)(C)C: -48
- C=CCCC(N)=O.CNC → CN(C)CCCCC(N)=O: -20